Computed activation energies (electronic energies, gas phase; closed-shell steps only; from a machine-learned potential)

O=C=C(O)SC1CCC(=O)C1
→ O=C1C=CCC1.O=CC(O)=S: Ea = 161 ± 3 kJ/mol
→ O=C1CC=CC1.O=CC(O)=S: Ea = 179 ± 3 kJ/mol
→ O=C1CC=CC1.O=C=C(O)S: Ea = 305 ± 3 kJ/mol
→ O=C=C(O)SC1CC=C(O)C1: Ea = 318 ± 3 kJ/mol
→ O=C=C(O)SC1C=C(O)CC1: Ea = 318 ± 3 kJ/mol

* * *

NC1=C(OS)SN(F)O1
→ F.Nc1on[s+]c1O[S-]: Ea = 33 ± 3 kJ/mol

* * *

C[C@@]12CS[C@@H](C1)[C@H]2N
→ CC1(CS)CC=C1N: Ea = 291 ± 9 kJ/mol
→ C=C1CSC([CH-][NH3+])C1: Ea = 298 ± 2 kJ/mol
→ C[C@H]1CS[C@H](C=N)C1: Ea = 366 ± 2 kJ/mol
→ C=C1CS[C@@H](C)[C@H]1N: Ea = 385 ± 2 kJ/mol

* * *

CCC1=CSC(C)(S)CC1
→ CCC1[CH-][S+]2SC2(C)CC1: Ea = 149 ± 3 kJ/mol
→ CC/C(=C/S)CCC(C)=S: Ea = 174 ± 3 kJ/mol
→ CC[C@@]12CC[C@@](C)(SC1)S2: Ea = 225 ± 3 kJ/mol
→ C=C(C)S.C=C(C=S)CC: Ea = 242 ± 3 kJ/mol
→ CCC1=CSC(C)=CC1.S: Ea = 253 ± 9 kJ/mol
→ C=C(S)CCC(C=S)CC: Ea = 263 ± 3 kJ/mol
→ CCC(C=S)C/C=C(/C)S: Ea = 325 ± 3 kJ/mol